Easiest reactions found, calculated (electronic energies, gas phase; relative to separate molecules; products in contact)

reactant: CC(=C=O)N1OOC1=O.PC1=CC=C=N1
product: CC(/C([O-])=C1\C=CC(P)=N1)=[N+]1\OOC1=O
barrier: -3.4 ± 2.3 kcal/mol
reaction energy: -60.8 ± 2.3 kcal/mol

reactant: CC([NH3+])F
product: CC=[NH2+].F
barrier: 42.9 ± 0.3 kcal/mol
reaction energy: -4.0 ± 0.3 kcal/mol

reactant: CC([NH3+])F
product: C=CF.[NH4+]
barrier: 50.2 ± 0.3 kcal/mol
reaction energy: 15.8 ± 0.3 kcal/mol

reactant: CC([NH3+])F
product: [NH3+]CCF
barrier: 63.1 ± 0.3 kcal/mol
reaction energy: 1.8 ± 0.3 kcal/mol

reactant: CC([NH3+])F
product: C=C[NH3+].F
barrier: 74.4 ± 0.3 kcal/mol
reaction energy: 6.7 ± 0.3 kcal/mol

reactant: CC([NH3+])F
product: CC(=[NH2+])F.[H][H]
barrier: 83.5 ± 0.3 kcal/mol
reaction energy: 24.6 ± 0.3 kcal/mol